Easiest reactions found, calculated (gas phase, electronic energies; products apart; closed-shell steps only)

From CC1=CCOC1CF

| product | barrier (kcal/mol) | reaction energy (kcal/mol) |
|---|---|---|
| C=C1OCC=C1C.F | 64.5 ± 0.6 | +2.3 ± 0.6 |
| CC1=CCOCC1F | 70.5 ± 0.6 | -2.1 ± 0.6 |
| CC(=C/CO)/C=C/F | 72.2 ± 0.6 | +9.8 ± 0.6 |
| CC(/C=C\F)=C/CO | 74.8 ± 2.1 | +10.8 ± 0.6 |